[3,3] sigmatropic shift, calculated (gas phase, no zero-point energy; closed-shell steps only; ±3 kJ/mol)

(barrier, reaction energy; kJ/mol)
O=C=C=C1OC(=S)[C@@H]2[C@@H](S)[C@H]12 | O=C=C1SC2=CC(S)C=C1O2 | 259 | 202
C=CC(S/C=C/C(C)C)C(=C)C | C=C(C)/C=C/CC(C=S)C(C)C | 133 | -22
C=CC(CCO)S/C=C/CO | OCC/C=C\CC(C=S)CO | 134 | -10
C=CC(F)S/C=C\CC#N | N#CCC(C=S)C/C=C/F | 143 | -9
C=CSC(C#N)C=C | N#C/C=C\CCC=S | 110 | -37
C=CC(CC)S/C=C/c1ccc(N)cc1 | CC/C=C/CC(C=S)c1ccc(N)cc1 | 127 | 5
C=CC(CC(=O)O)S/C=C/P(C)C | CP(C)C(C=S)C/C=C/CC(=O)O | 109 | -6
C=CC(SC)S/C=C/C(F)(F)F | CS/C=C/CC(C=S)C(F)(F)F | 132 | -11
C=CC(F)S/C=C/COC | COCC(C=S)C/C=C/F | 116 | -11
C=CSC(C=C)C(F)F | FC(F)/C=C/CCC=S | 100 | -15